Computed reactions, easiest found (gas phase, no zero-point energy; products apart; closed-shell steps only)

Start: C/C(=C\O)C1CCO1
→ C=C/C(C)=C/O.C=O: activation energy 53 ± 2 kcal/mol   energy change 8 ± 1 kcal/mol
→ C/C(C=O)=C\CCO: activation energy 60 ± 1 kcal/mol   energy change -19 ± 1 kcal/mol
→ CC1=COCCC1O: activation energy 66 ± 2 kcal/mol   energy change -23 ± 1 kcal/mol
→ C[C@@H](C=O)[C@@H]1CCO1: activation energy 66 ± 1 kcal/mol   energy change -6 ± 1 kcal/mol
Start: C=NOC(C)(O)C(=O)C=N
→ C/C(O)=C(\C=N)OCN=O: activation energy 45 ± 1 kcal/mol   energy change 23 ± 1 kcal/mol
→ C=NO.CC(=O)C(=O)C=N: activation energy 54 ± 1 kcal/mol   energy change 15 ± 1 kcal/mol
→ CC(=O)C(=O)C=N.CN=O: activation energy 56 ± 1 kcal/mol   energy change 28 ± 1 kcal/mol
→ C#N.CC(O)(O)C(=O)C=N: activation energy 57 ± 1 kcal/mol   energy change -25 ± 1 kcal/mol
→ CC1(O)ONCOC1=C=N: activation energy 64 ± 1 kcal/mol   energy change 21 ± 1 kcal/mol